Calculated relative energies of isomers, kJ/mol (gas phase, electronic energies; best shapes found)

| isomer | energy |
|---|---|
| CNCN1OSC=CC1OF | 0 |
| C#CC(OF)N(CNC)OS | 164 ± 3 |
| C#CC([O-])N(CNC)O[SH+]F | 225 ± 9 |

| isomer | energy |
|---|---|
| CCOC1(C)CN1C | 0 |
| CCON1CC1(C)C | 98 ± 2 |
| C=[N+](OCC)[C-](C)C | 205 ± 2 |

| isomer | energy |
|---|---|
| C=C1C(=N)COC1(C)F | 0 |
| C=C(C#N)C(C)(F)OC | 14 ± 3 |
| CC[C@@]1(C#N)O[C@@]1(C)F | 23 ± 3 |
| CO/C(C)=C(/C#N)CF | 37 ± 3 |

| isomer | energy |
|---|---|
| CC(=O)OC(O)(O)CC(C)C | 0 |
| CC1(C)CC(O)(O)OC1(C)O | 14 ± 2 |
| CC(C)CC(O)(O)OCC=O | 115 ± 2 |

| isomer | energy |
|---|---|
| Cn1cccc1 | 0 |
| CC1C=CC=N1 | 35 ± 2 |
| C=C=C/C=N/C | 176 ± 2 |
| C=[N+]1[CH-]C=CC1 | 198 ± 2 |

| isomer | energy |
|---|---|
| C#CCC(O)(O)CC(N)=O | 0 |
| C#CCC(O)(O)/C=C(/N)O | 94 ± 3 |
| C#CC[C@@]1(O)C[C@](N)(O)O1 | 109 ± 3 |

| isomer | energy |
|---|---|
| C/N=C/COC(=O)OC | 0 |
| C/N=C\COC(=O)OC | 15 ± 3 |
| COC(=O)OC1CN1C | 61 ± 3 |
| C=CN(C)OC(=O)OC | 156 ± 3 |

| isomer | energy |
|---|---|
| C=C(CC)C(F)=C=C=S | 0 |
| C=C(C#CC(F)=S)CC | 6 ± 3 |
| CC1(C#CC(F)=S)CC1 | 35 ± 3 |
| CCC1=C=C=C(F)SC1 | 154 ± 3 |

| isomer | energy |
|---|---|
| CC1(C)SC1C(=O)P | 0 |
| CC(C)=C(S)C(=O)P | 9 ± 2 |
| CC1(C)SC1C(O)=P | 11 ± 2 |
| C=C(C)C(S)C(=O)P | 25 ± 2 |
| CC1(C)S[C@@H]1[C@@H]1OP1 | 27 ± 2 |
| CC1(C)S/C1=C(/O)P | 75 ± 2 |

| isomer | energy |
|---|---|
| CC1CN(C)C(=N)O1 | 0 |
| CC(O)CN(C)C#N | 69 ± 2 |
| CC1CN(C)[C]NO1 | 281 ± 2 |